Easiest reactions found, calculated (electronic energies, gas phase; products apart; closed-shell steps only; from a machine-learned potential)

Start: C=C=C1C(Cl)=NO[C@@H]2C[C@H]12

| product | barrier (eV) | reaction energy (eV) | kind |
|---|---|---|---|
| C=C=C(C1C=C1)C(Cl)N=O | 3.41 ± 0.03 | 2.19 ± 0.03 |  |
| C=C[C@@]12C(Cl)=NO[C@H]3[C@@H]1[C@H]32 | 3.82 ± 0.09 | 0.29 ± 0.03 |  |

---

Start: CC(C)(C)C(=O)C#CC=S

| product | barrier (eV) | reaction energy (eV) | kind |
|---|---|---|---|
| C=C(C)C.O=C=C=CC=S | 2.38 ± 0.03 | 1.16 ± 0.03 |  |
| CC(C)(C)C1=C(C=S)C1=O | 2.45 ± 0.03 | 0.32 ± 0.03 |  |
| CC(C)(C)C(=O)C1=CC1=S | 2.76 ± 0.03 | 0.21 ± 0.03 |  |
| CC(=O)C(C)(C)C#CC=S | 4.97 ± 0.03 | -0.15 ± 0.03 |  |

---

Start: C=C(OC(C)N)C(C)=O

| product | barrier (eV) | reaction energy (eV) | kind |
|---|---|---|---|
| CC(=O)C(C)=O.CC=N | 1.54 ± 0.03 | 0.34 ± 0.03 |  |
| C/C(O)=C1\CNC(C)O1 | 2.81 ± 0.03 | 0.02 ± 0.03 |  |
| C=C=C(C)O.CC(N)=O | 3.14 ± 0.03 | 0.80 ± 0.03 |  |
| C=C(O)C(=C)OC(C)N | 3.14 ± 0.03 | 0.62 ± 0.03 | [1,3] hydrogen shift |

---

Start: CCC(C)=C=C(F)F

| product | barrier (eV) | reaction energy (eV) | kind |
|---|---|---|---|
| C=C.CC#CC(F)F | 2.34 ± 0.03 | 0.94 ± 0.02 | loss of ethylene |
| CCC(C)(F)C#CF | 2.92 ± 0.02 | 0.62 ± 0.02 | [1,3] shift of a group |
| C/C=C(/C)C#CF.F | 3.16 ± 0.02 | 1.07 ± 0.02 | loss of hydrogen fluoride |
| C/C=C(\C)C#CF.F | 3.19 ± 0.03 | 1.14 ± 0.02 | loss of hydrogen fluoride |
| C=C(C#CF)CC.F | 3.19 ± 0.03 | 1.19 ± 0.02 | loss of hydrogen fluoride |
| CC1=CC(F)(F)CC1 | 4.38 ± 0.02 | -1.90 ± 0.02 |  |